Calculated reactions, lowest barriers found (gas phase, electronic energies; reactants and products apart; closed-shell steps only; from a machine-learned potential, ±0.6 kcal/mol)

From COCCN=C=O.NN

| product | barrier (kcal/mol) | reaction energy (kcal/mol) | kind |
|---|---|---|---|
| COCC/N=C(/O)NN | 39 | -6 | addition |

---

From CN(C)CN=C=O.NN

| product | barrier (kcal/mol) | reaction energy (kcal/mol) | kind |
|---|---|---|---|
| CN(C)C/N=C(\[O-])[NH2+]N | 6 | +6 | addition |

---

From CN=C=O.NN

| product | barrier (kcal/mol) | reaction energy (kcal/mol) | kind |
|---|---|---|---|
| CNN.N=C=O | 69 | -3 |  |

---

From NN.O=C=NCB(O)O

| product | barrier (kcal/mol) | reaction energy (kcal/mol) | kind |
|---|---|---|---|
| NN/C(O)=N\CB(O)O | 39 | -7 | addition |
| N[NH2+][B-]1(O)CN=C(O)O1 | 56 | -7 |  |
| NNN([C]O)CB(O)O | 70 | +44 | addition |

---

From CC(=O)CN=C=O.NN

| product | barrier (kcal/mol) | reaction energy (kcal/mol) | kind |
|---|---|---|---|
| CC(O)(CN=C=O)NN | 28 | -15 | addition |

---

From CC#CCN=C=O.NN

| product | barrier (kcal/mol) | reaction energy (kcal/mol) | kind |
|---|---|---|---|
| CC#CC/N=C(/O)NN | 34 | -6 | addition |

---

From NN.O=C=NCO

| product | barrier (kcal/mol) | reaction energy (kcal/mol) | kind |
|---|---|---|---|
| N=C=O.NNCO | 47 | -7 |  |

---

From C=CCN=C=O.NN

| product | barrier (kcal/mol) | reaction energy (kcal/mol) | kind |
|---|---|---|---|
| C=CC/N=C(/O)NN | 40 | -5 | addition |
| CC(CN=C=O)NN | 50 | -26 | addition |
| NN.OC1=NC=CC1 | 55 | -3 |  |
| NNCCCN=C=O | 76 | -20 | addition |

---

From CN=C=O.[N-]=[N+]=N

| product | barrier (kcal/mol) | reaction energy (kcal/mol) | kind |
|---|---|---|---|
| CNC(=O)N=[N+]=[N-] | 28 | -22 | addition |
| Cn1nn[nH]c1=O | 30 | -25 | [3+2] cycloaddition |
| C/N=c1\[nH]nno1 | 36 | +16 | [3+2] cycloaddition |
| C/N=C(/O)N=[N+]=[N-] | 37 | -3 | addition |
| Cn1[nH]nnc1=O | 48 | -1 | [3+2] cycloaddition |

---

From COCN=C=O.[N-]=[N+]=N

| product | barrier (kcal/mol) | reaction energy (kcal/mol) | kind |
|---|---|---|---|
| COCNC(=O)N=[N+]=[N-] | 30 | -19 | addition |
| COC/N=c1\[nH]nno1 | 31 | +12 | [3+2] cycloaddition |
| COC/N=C(/O)N=[N+]=[N-] | 41 | -3 | addition |
| COCn1[nH]nnc1=O | 49 | -1 | [3+2] cycloaddition |

---

From Br.CC(=O)OCN=C=O

| product | barrier (kcal/mol) | reaction energy (kcal/mol) | kind |
|---|---|---|---|
| CC(=O)OCNC(=O)Br | 17 | -18 | addition |
| CC(=O)OC/N=C(/O)Br | 26 | +2 | addition |

---

From Br.O=C=NCC1CC1

| product | barrier (kcal/mol) | reaction energy (kcal/mol) | kind |
|---|---|---|---|
| O=C(Br)NCC1CC1 | 16 | -16 | addition |
| O/C(Br)=N/CC1CC1 | 23 | +2 | addition |
| O=C=NCCCCBr | 45 | -27 |  |